Computed reactions, easiest found (gas phase, no zero-point energy; relative to separate molecules; products apart, ions in contact; closed-shell steps only; from a machine-learned potential)

reactant: S=C1CNC=C=C1Cl
product: SC1=CNC=C=C1Cl
barrier: 182 ± 2 kJ/mol
reaction energy: -79 ± 2 kJ/mol

reactant: S=C1CNC=C=C1Cl
product: C#CC(Cl)=C=S.C=N
barrier: 201 ± 2 kJ/mol
reaction energy: +105 ± 2 kJ/mol

reactant: S=C1CNC=C=C1Cl
product: SC12CN=CC1=C2Cl
barrier: 233 ± 3 kJ/mol
reaction energy: +48 ± 2 kJ/mol

reactant: S=C1CNC=C=C1Cl
product: SC12CN1C=C=C2Cl
barrier: 322 ± 9 kJ/mol
reaction energy: +162 ± 2 kJ/mol


reactant: FSC1(Cl)OCC[SiH2]1
product: FC1(SCl)OCC[SiH2]1
barrier: 99 ± 2 kJ/mol
reaction energy: -44 ± 2 kJ/mol

reactant: FSC1(Cl)OCC[SiH2]1
product: F[SiH2]CCOC(=S)Cl
barrier: 106 ± 2 kJ/mol
reaction energy: -239 ± 2 kJ/mol

reactant: FSC1(Cl)OCC[SiH2]1
product: C=C.O=C([SiH2]Cl)SF
barrier: 143 ± 2 kJ/mol
reaction energy: -40 ± 2 kJ/mol

reactant: FSC1(Cl)OCC[SiH2]1
product: C=C[SiH2]C(O)(Cl)SF
barrier: 323 ± 2 kJ/mol
reaction energy: +30 ± 2 kJ/mol


reactant: C1=CCCON=1.NC(F)C1=CN1
product: N[C@H](F)C1=N[C@H]1C1=NOCCC1
barrier: -8 ± 4 kJ/mol
reaction energy: -440 ± 4 kJ/mol


reactant: CO[C@H]1CON[C@@]1(Cl)Br
product: Br.COC1CON=C1Cl
barrier: 121 ± 3 kJ/mol
reaction energy: +20 ± 3 kJ/mol

reactant: CO[C@H]1CON[C@@]1(Cl)Br
product: COC1CON=C1Br.Cl
barrier: 131 ± 3 kJ/mol
reaction energy: +15 ± 3 kJ/mol

reactant: CO[C@H]1CON[C@@]1(Cl)Br
product: CO[C@]1(Br)CON[C@H]1Cl
barrier: 253 ± 3 kJ/mol
reaction energy: -12 ± 3 kJ/mol

reactant: CO[C@H]1CON[C@@]1(Cl)Br
product: COC1=C(Cl)N[OH+]C1.[Br-]
barrier: 349 ± 3 kJ/mol
reaction energy: +208 ± 3 kJ/mol


reactant: CC(=[OH+])CC(C)(C)O
product: CC(=[OH+])C=C(C)C.O
barrier: 194 ± 1 kJ/mol
reaction energy: +7 ± 1 kJ/mol

reactant: CC(=[OH+])CC(C)(C)O
product: C.CC(=O)CC(C)=[OH+]
barrier: 219 ± 1 kJ/mol
reaction energy: +52 ± 1 kJ/mol

reactant: CC(=[OH+])CC(C)(C)O
product: C.CC(=[OH+])/C=C(/C)O
barrier: 308 ± 1 kJ/mol
reaction energy: +31 ± 1 kJ/mol


reactant: C#CC(C)(F)F.CC#CC1=NC1
product: C=C=C(/C=C/C(C)(F)F)C1=NC1
barrier: 112 ± 4 kJ/mol
reaction energy: -196 ± 4 kJ/mol

reactant: C#CC(C)(F)F.CC#CC1=NC1
product: CC1=C=C=NCC(C(C)(F)F)=C1
barrier: 142 ± 4 kJ/mol
reaction energy: -193 ± 4 kJ/mol


reactant: CC/C(=N\C(F)=S)OC=O
product: CCC1(OC=O)N=C(F)S1
barrier: 72 ± 3 kJ/mol
reaction energy: +20 ± 3 kJ/mol

reactant: CC/C(=N\C(F)=S)OC=O
product: CCC(=O)N(C=O)C(F)=S
barrier: 80 ± 3 kJ/mol
reaction energy: -33 ± 3 kJ/mol

reactant: CC/C(=N\C(F)=S)OC=O
product: C/C=C(/N=C(/F)S)OC=O
barrier: 118 ± 3 kJ/mol
reaction energy: +31 ± 3 kJ/mol

reactant: CC/C(=N\C(F)=S)OC=O
product: C/C=C(\N=C(\F)S)OC=O
barrier: 118 ± 3 kJ/mol
reaction energy: +36 ± 3 kJ/mol

reactant: CC/C(=N\C(F)=S)OC=O
product: CC=C=NC(F)=S.O=CO
barrier: 205 ± 3 kJ/mol
reaction energy: +123 ± 3 kJ/mol

reactant: CC/C(=N\C(F)=S)OC=O
product: C/C=C(\N=C=S)OC=O.F
barrier: 209 ± 3 kJ/mol
reaction energy: +21 ± 3 kJ/mol

reactant: CC/C(=N\C(F)=S)OC=O
product: C[C@H]1SC(F)=N[C@H]1OC=O
barrier: 236 ± 3 kJ/mol
reaction energy: -47 ± 3 kJ/mol


reactant: C/C=C(\O)C(C)(O)NC
product: C/C=C(\O)C(C)=O.CN
barrier: 137 ± 3 kJ/mol
reaction energy: +23 ± 3 kJ/mol

reactant: C/C=C(\O)C(C)(O)NC
product: C/C=C(O)/C(C)=N/C.O
barrier: 224 ± 3 kJ/mol
reaction energy: +57 ± 3 kJ/mol

reactant: C/C=C(\O)C(C)(O)NC
product: C=N.CC/C(O)=C(/C)O
barrier: 230 ± 3 kJ/mol
reaction energy: +109 ± 3 kJ/mol

reactant: C/C=C(\O)C(C)(O)NC
product: C/C=C(O)/C(C)=N\C.O
barrier: 246 ± 3 kJ/mol
reaction energy: +61 ± 3 kJ/mol

reactant: C/C=C(\O)C(C)(O)NC
product: C=C(NC)/C(O)=C/C.O
barrier: 250 ± 3 kJ/mol
reaction energy: +58 ± 3 kJ/mol

reactant: C/C=C(\O)C(C)(O)NC
product: C/C=C\O.CNC(C)=O
barrier: 305 ± 3 kJ/mol
reaction energy: +3 ± 3 kJ/mol

reactant: C/C=C(\O)C(C)(O)NC
product: C.C/C=C(\O)C(=O)NC
barrier: 308 ± 3 kJ/mol
reaction energy: -39 ± 3 kJ/mol


reactant: C/C(=C/O)OC#N
product: C=C=CO.N=C=O
barrier: 185 ± 2 kJ/mol
reaction energy: +34 ± 2 kJ/mol

reactant: C/C(=C/O)OC#N
product: Cc1coc(=N)o1
barrier: 192 ± 2 kJ/mol
reaction energy: -88 ± 2 kJ/mol

reactant: C/C(=C/O)OC#N
product: C#N.CC(=O)C=O
barrier: 247 ± 2 kJ/mol
reaction energy: -26 ± 2 kJ/mol

reactant: C/C(=C/O)OC#N
product: C/C(=C/O)N=C=O
barrier: 252 ± 3 kJ/mol
reaction energy: -129 ± 2 kJ/mol

reactant: C/C(=C/O)OC#N
product: C=C=CO.N#CO
barrier: 261 ± 2 kJ/mol
reaction energy: +138 ± 2 kJ/mol


reactant: CC1COC(=S)SC1
product: C=C(C)CSC(=O)S
barrier: 254 ± 2 kJ/mol
reaction energy: -5 ± 2 kJ/mol

reactant: CC1COC(=S)SC1
product: C=C(C)COC(=S)S
barrier: 285 ± 2 kJ/mol
reaction energy: +56 ± 2 kJ/mol

reactant: CC1COC(=S)SC1
product: C=C(C)CSC(O)=S
barrier: 297 ± 2 kJ/mol
reaction energy: +20 ± 2 kJ/mol

reactant: CC1COC(=S)SC1
product: S[C@]12C[C@H](CO1)CS2
barrier: 308 ± 2 kJ/mol
reaction energy: +8 ± 2 kJ/mol

reactant: CC1COC(=S)SC1
product: CC(C=S)COC=S
barrier: 318 ± 2 kJ/mol
reaction energy: +77 ± 2 kJ/mol

reactant: CC1COC(=S)SC1
product: CC(C=O)CSC=S
barrier: 318 ± 2 kJ/mol
reaction energy: +21 ± 2 kJ/mol


reactant: F[C@H]1S[C@@H]2C[C@H]1CO2
product: F[C@@H](S)[C@H]1C=COC1
barrier: 222 ± 3 kJ/mol
reaction energy: +53 ± 2 kJ/mol

reactant: F[C@H]1S[C@@H]2C[C@H]1CO2
product: C1[C@H]2[C@H]3O[C@@H]1S[C@@H]23.F
barrier: 293 ± 2 kJ/mol
reaction energy: +79 ± 2 kJ/mol

reactant: F[C@H]1S[C@@H]2C[C@H]1CO2
product: OC[C@@H]1C=CS[C@@H]1F
barrier: 312 ± 9 kJ/mol
reaction energy: +18 ± 2 kJ/mol

reactant: F[C@H]1S[C@@H]2C[C@H]1CO2
product: O=C[C@@H]1CCS[C@@H]1F
barrier: 317 ± 9 kJ/mol
reaction energy: -20 ± 2 kJ/mol


reactant: CCC(=N)C(C)(C)C#N
product: CC(C)=C=N.CCC#N
barrier: 206 ± 3 kJ/mol
reaction energy: +130 ± 3 kJ/mol

reactant: CCC(=N)C(C)(C)C#N
product: CCC1=NN[C]C1(C)C
barrier: 315 ± 3 kJ/mol
reaction energy: +185 ± 3 kJ/mol

reactant: CCC(=N)C(C)(C)C#N
product: CCC1=NC(=N)C1(C)C
barrier: 373 ± 3 kJ/mol
reaction energy: +69 ± 3 kJ/mol

reactant: CCC(=N)C(C)(C)C#N
product: CC1(C)C(=N)CCC1=N
barrier: 396 ± 3 kJ/mol
reaction energy: -4 ± 3 kJ/mol

reactant: CCC(=N)C(C)(C)C#N
product: CC(C)C#N.CCC#N
barrier: 400 ± 3 kJ/mol
reaction energy: +17 ± 3 kJ/mol

reactant: CCC(=N)C(C)(C)C#N
product: CC.CC(C)(C#N)C#N
barrier: 428 ± 3 kJ/mol
reaction energy: +47 ± 3 kJ/mol

reactant: CCC(=N)C(C)(C)C#N
product: CC1C(=N)C(C)(C)C1=N
barrier: 428 ± 3 kJ/mol
reaction energy: +79 ± 3 kJ/mol